Ring closure (ring of 4), calculated barrier and reaction energy (gas phase, no zero-point energy; closed-shell steps only; ±2 kJ/mol)

barrier, reaction energy in kJ/mol
C=C(O)C=S → OC1=CSC1: 168, +46
C=C1C2=NC2CN1C → CN1CC2C3=C1CN32: 319, +290
C=CC(C)=C=CN → CC1=CC/C1=C\N: 156, -25
CCC(/C=C\Cl)=C/C=O → CCC1=C[C@@H](Cl)[C@@H]1C=O: 208, +30
C=C(N)c1ccns1 → NC1=C2SN=CC2C1: 250, +165
C=CC1=C=CCNO1 → C1=C2CC=C2ONC1: 104, -83